Calculated reaction energies (gas phase, no zero-point energy; reactants and products apart; closed-shell steps only)

reaction, reaction energy (kcal/mol)
C=C(CN)N1SS1.C[C@@H]1C[C@]1(C)N>>C[C@@H]1C[C@]1(C)N[C@](C)(CN)N1SS1  -20.7 ± 0.9
CC1=C2C(O1)OC2(C)C>>CC(=O)C1=COC1(C)C  -49.6 ± 0.4
CC1=C2C(O1)OC2(C)C>>CC#CC=O.CC(C)=O  -26.3 ± 0.4
FC1=NCC=C=C1>>C#C/C=C(/F)N=C  -5.2 ± 0.5
FC1=NCC=C=C1>>FC1=CC2=CCN12  35.3 ± 0.5
CNC(C)(C)/C(C)=C\Cl>>C=N.CC(C)=C(C)CCl  14.1 ± 0.6
CC[C@@]1(CN)O[C@@H]1Cl>>CCC(Cl)(C=O)CN  -19.9 ± 0.6
CC[C@@]1(CN)O[C@@H]1Cl>>C/C=C(/CN)C(O)Cl  -9.1 ± 0.6
CC[C@@]1(CN)O[C@@H]1Cl>>C/C=C(\CN)C(O)Cl  -14.2 ± 0.6
CC[C@@]1(CN)O[C@@H]1Cl>>CC/C(CN)=[O+]/[CH-]Cl  49.2 ± 0.6
OC1=CNCC=C1F>>C=C/C(F)=C(/O)C=N  5.7 ± 0.6
OC1=CNCC=C1F>>OC1=C(F)CCN=C1  -6.7 ± 0.6
OC1=CNCC=C1F>>OC1C=[NH+][CH-]C=C1F  12.1 ± 0.6
OC1=CNCC=C1F>>O=C1CNCC=C1F  -9.0 ± 0.6
OC1=CNCC=C1F>>C=N/C=C(/O)C(=C)F  13.1 ± 0.6
C/C=C(/C)C(S)CCC>>C=C/C(C)=C/CCC.S  17.9 ± 0.6
C/C=C(/C)C(S)CCC>>CCC[C@@H]1S[C@@]1(C)CC  -6.0 ± 0.6
C/C=C(/C)C(S)CCC>>C=CC.CC/C(C)=C/S  22.9 ± 0.6
C/C=C(/C)C(S)CCC>>C/C=C/C.CCCC=S  23.2 ± 0.6
C/C=C(/C)C(S)CCC>>C/C=C(/C)C=S.CCC  16.9 ± 0.6
C=N[C@@H](C)[C@@](C)(OC)O[SiH3]>>C/C=N\C.C=C(OC)O[SiH3]  24.4 ± 0.7